Isomers by computed energy, kJ/mol (gas phase, no zero-point energy; best shapes found)

CONC(N)=S  0
CO/N=C(\N)S  27 ± 2
CONC(=N)S  64 ± 2
CO/N=C(/[NH3+])[S-]  118 ± 2
CO[NH2+]C(=N)[S-]  133 ± 2

C[C@@H]1O[C@H](O)[C@H](N)O1  0
C[C@H](O)O[C@@H](N)C=O  36 ± 2
C[C@H](O)O[C@H]1N[C@@H]1O  122 ± 2

NC(=S)N[N+](=O)[O-]  0
N=C(N)SON=O  17 ± 2
[NH2+]=C(S)N=[N+]([O-])[O-]  34 ± 2
NC(=S)/N=[N+](\[O-])O  63 ± 2
N=[N+]([O-])OC(N)=S  74 ± 2

C=C=C1C(C)=CC1(C)CC  0
C=C=CC(C)(C#CC)CC  37 ± 2
C=C(C)C1=C(CC)C=C1C  63 ± 2

C#CNC(=S)NB(O)O  0
C#C/N=C(/S)NB(O)O  59 ± 3
C#C/N=C1/[NH2+][B-](O)(O)S1  138 ± 3
C#C/N=C(\[S-])[NH2+]B(O)O  140 ± 3

C#CC(=S)C(C)(N)C(C)=O  0
C#CC(=S)C(C)(N)C(=C)O  39 ± 3
C#C[C@]1(S)OC(=C)[C@]1(C)N  91 ± 3
C#CC(=[SH+])C(C)(N)C(=C)[O-]  225 ± 9